Computed reactions and their energies (gas phase, no zero-point energy; products apart; closed-shell steps only; ±0.8 kcal/mol)

reaction, reaction energy (kcal/mol)
CCCC#CC(F)=C(C)C -> CCC=C=C=C=C(C)C.F | 30